[R]C=C with hydroxide (hydrogen transfer between molecules): calculated barriers against R (electronic energies, gas phase; relative to the pair in contact; lowest routes found; ±0.5 kcal/mol)

R = methoxycarbonyl: C=CC(=O)OC.[OH-] → O.[CH-]=CC(=O)OC

barrier, kcal/mol
C=CC(=O)OC.[OH-] → O.[CH-]=CC(=O)OC: 4
C=C[SiH3].[OH-] → O.[CH-]=C[SiH3]: 5
C#CC=C.[OH-] → C#CC=[CH-].O: 7
C=CN.[OH-] → O.[CH-]=CN: 7
C=Cc1ccc(F)cc1.[OH-] → O.[CH-]=Cc1ccc(F)cc1: 9
C=CC=C.[OH-] → O.[CH-]=CC=C: 9
C=Cc1ccccc1.[OH-] → O.[CH-]=Cc1ccccc1: 9
C=CCC=C.[OH-] → O.[CH-]=CCC=C: 11
C=C[Si](C)(C)C.[OH-] → O.[CH-]=C[Si](C)(C)C: 12
C=CS(C)=O.[OH-] → O.[CH-]=CS(C)=O: 14